Computed reactions and barriers (gas phase, no zero-point energy; relative to separate molecules; products apart, ions in contact; closed-shell steps only)

C[C@H](N)[C@H:3](C=[O:4])[C:2](=O)C=[CH2:1]>>CC(N)/[CH:3]=C/[O:4][CH2:1]C=[C:2]=O
broken C2–C3; formed C1–O4
barrier 1.61 ± 0.03 eV   energy change 0.90 ± 0.03 eV

C[C@@H]([C@H](C=O)C(=O)[CH:2]=[CH2:1])[NH2:3]>>C[C@H]1[C@H](C=O)C(=O)[C@@H:2]([CH3:1])[NH:3]1
broken N3–H4; formed C1–H4, C2–N3
barrier 2.48 ± 0.03 eV   energy change -0.64 ± 0.03 eV

C[C@@H]([C@H](C=O)C(=O)[CH:2]=[CH2:1])[NH2:3]>>C[C@H]1[C@H](C=O)C(=O)[C@H:2]([CH3:1])[NH:3]1
broken N3–H4; formed C1–H4, C2–N3
barrier 2.59 ± 0.03 eV   energy change -0.63 ± 0.03 eV

C[C@H](N)[C@H:3](C=[O:4])C(=O)[CH:2]=[CH2:1]>>C[C@H](N)[C:3]1=C[O:4][C@@H:2]([CH3:1])C1=O
broken C3–H5; formed C1–H5, C2–O4
barrier 2.89 ± 0.03 eV   energy change -0.62 ± 0.03 eV

N[CH2:2]CCC(=[CH2:1])[C:3](=O)[Br:4]>>[Br-:4].[NH2+]=[CH:2]CCC([CH3:1])=[C:3]=O
broken C2–H5, C3–Br4; formed C1–H5
barrier 1.62 ± 0.03 eV   energy change 0.62 ± 0.03 eV

O=C(Br)[C:2](CCC[NH2:3])=[CH2:1]>>O=C(Br)[C:2]1([CH3:1])CCC[NH:3]1
broken N3–H4; formed C1–H4, C2–N3
barrier 2.19 ± 0.03 eV   energy change -0.65 ± 0.03 eV

C=[C:1](CCCN)[C:2](=O)[Br:3]>>C=[C:1](CCCN)[Br:3].[O+]#[C-:2]
broken C1–C2, C2–Br3; formed C1–Br3
barrier 2.60 ± 0.03 eV   energy change 0.45 ± 0.03 eV

C=C(C[CH2:1][CH2:2][NH2:3])C(=O)Br>>C=C(C[CH:1]=[CH2:2])C(=O)Br.[NH3:3]
broken C1–H4, C2–N3; formed N3–H4
barrier 3.12 ± 0.03 eV   energy change 0.61 ± 0.03 eV

N[CH2:3]CC[C:2](C(=O)Br)=[CH2:1]>>N[C@H:3]1CC[C@H:2](C(=O)Br)[CH2:1]1
broken C3–H4; formed C1–C3, C2–H4
barrier 3.60 ± 0.03 eV   energy change -0.78 ± 0.03 eV

CC(C)(C)[OH:3].N[C:1]1=[CH:2]COC1>>CC(C)(C)[O:3][C:1]1(N)COC[CH2:2]1
broken O3–H4; formed C1–O3, C2–H4
barrier 1.80 ± 0.03 eV   energy change -0.52 ± 0.03 eV

CC(C)(C)[OH:3].N[C:1]1=[CH:2]COC1>>CC(C)(C)[O:3][C@@H:2]1COC[C@H:1]1N
broken O3–H4; formed C1–H4, C2–O3
barrier 2.66 ± 0.03 eV   energy change -0.45 ± 0.03 eV

COCC#C[CH:1]([NH2:2])[F:3]>>COCC#C[CH:1]=[NH:2].[FH:3]
broken C1–F3, N2–H4; formed F3–H4
barrier 1.83 ± 0.03 eV   energy change 0.57 ± 0.02 eV

NC(F)[C:4]#C[CH2:3][O:2][CH3:1]>>NC(F)[CH:4]=C=[CH2:3].[CH2:1]=[O:2]
broken C1–H5, O2–C3; formed C4–H5
barrier 2.07 ± 0.02 eV   energy change 0.35 ± 0.03 eV

CO[CH2:1]C#C[CH:2](N)[F:3]>>CO[CH:1]=C=C=[CH:2]N.[FH:3]
broken C1–H4, C2–F3; formed F3–H4
barrier 2.37 ± 0.02 eV   energy change 0.74 ± 0.03 eV

COC[C:1]#CC(F)[NH2:2]>>COC[C:1]1=[C-]C(F)[NH2+:2]1
formed C1–N2
barrier 2.58 ± 0.02 eV   energy change 2.40 ± 0.02 eV

CC[CH:1](ON)[NH:2][OH:3]>>CC[C:1](ON)=[NH:2].[OH2:3]
broken C1–H4, N2–O3; formed O3–H4
barrier 2.80 ± 0.09 eV   energy change -1.52 ± 0.02 eV

C[CH2:1][CH:2](ON)[NH:3][OH:4]>>C[CH2:1][NH:3][CH:2](ON)[OH:4]
broken C1–C2, N3–O4; formed C1–N3, C2–O4
barrier 3.28 ± 0.02 eV   energy change -1.53 ± 0.02 eV

C=C/C=N/[C:1](C)([OH:2])[O:3]C>>C=C/C=N/[C:1](C)=[O:2].C[OH:3]
broken C1–O3, O2–H4; formed O3–H4
barrier 1.74 ± 0.03 eV   energy change 0.32 ± 0.03 eV

C=C/C=[N:1]/[C:2](C)(OC)[OH:3]>>C=CC=[NH:1].CO[C:2](C)=[O:3]
broken N1–C2, O3–H4; formed N1–H4
barrier 1.80 ± 0.03 eV   energy change -0.08 ± 0.03 eV

C=C/[CH:1]=N/[C:2](C)(O)[O:3][CH3:4]>>C=C[CH2:1]/N=[C:2](\C)O.[O:3]=[CH2:4]
broken C2–O3, C4–H5; formed C1–H5
barrier 1.95 ± 0.03 eV   energy change 0.58 ± 0.03 eV

C=C/[CH:1]=N/[C:2](C)(O)[O:3]C>>C=C[CH:1](/N=[C:2](\C)O)[O:3]C
broken C2–O3; formed C1–O3
barrier 2.29 ± 0.03 eV   energy change 0.00 ± 0.03 eV

C=C/C=N/[C:1](OC)([CH3:2])[OH:3]>>C=C/C=N/[C:1](OC)=[O:3].[CH4:2]
broken C1–C2, O3–H4; formed C2–H4
barrier 3.63 ± 0.03 eV   energy change -0.15 ± 0.03 eV